Computed reactions, easiest found (gas phase, electronic energies; products apart; closed-shell steps only)

reaction, barrier, reaction energy (kJ/mol)
C[C@@H]1O[C@@](C)([SiH3])P[C@H]1C -> C/C([SiH3])=P\[C@@H](C)[C@H](C)O | 259 ± 3 | +34 ± 3
CO/N=C1\CON(S)C1=C=O -> CO/N=C1\COC(=O)\C1=N/S | 132 ± 9 | -283 ± 3
CO/N=C1\CON(S)C1=C=O -> CO/N=C(\CO)C1=NSC1=O | 135 ± 3 | -194 ± 3
CO/N=C1\CON(S)C1=C=O -> CON1C(=O)C2=C1CON2S | 149 ± 3 | +113 ± 3
CO/N=C1\CON(S)C1=C=O -> CO/N=C(C=O)/C(C=O)=N/S | 150 ± 9 | -179 ± 3
CO/N=C1\CON(S)C1=C=O -> CO/N=C1\CON2SC(=O)C12 | 217 ± 3 | -82 ± 3
F[C@@H](C=S)[C@@H]1CN1 -> [CH2-]/[NH+]=C/C(F)C=S | 189 ± 2 | +81 ± 2
F[C@@H](C=S)[C@@H]1CN1 -> C1=NC1.F/C=C/S | 194 ± 2 | +145 ± 2
F[C@@H](C=S)[C@@H]1CN1 -> C1=NC1.F/C=C\S | 209 ± 2 | +138 ± 2
F[C@@H](C=S)[C@@H]1CN1 -> NC/C=C(/F)C=S | 224 ± 2 | -57 ± 2
F[C@@H](C=S)[C@@H]1CN1 -> F/C(=C/S)C1CN1 | 250 ± 2 | -8 ± 2
F[C@@H](C=S)[C@@H]1CN1 -> C/N=C\C(F)C=S | 290 ± 2 | -27 ± 2
F[C@@H](C=S)[C@@H]1CN1 -> F.S=C=CC1CN1 | 293 ± 2 | +49 ± 2
F[C@@H](C=S)[C@@H]1CN1 -> F.S=C/C=C1\CN1 | 298 ± 2 | +53 ± 2
F[C@@H](C=S)[C@@H]1CN1 -> F[C@H]1NC[C@@H]1C=S | 317 ± 2 | -41 ± 2
F[C@@H](C=S)[C@@H]1CN1 -> C1=CN1.F/C=C/S | 324 ± 2 | +285 ± 2
CC(=S)C([SiH3])([SiH3])C(O)CO -> C/C(S)=C(\[SiH3])C(CO)O[SiH3] | 86 ± 3 | -78 ± 3
CC(=S)C([SiH3])([SiH3])C(O)CO -> CC(S)=C([SiH3])[SiH3].O=CCO | 154 ± 3 | +71 ± 3
CC(=S)C([SiH3])([SiH3])C(O)CO -> C[C@@]1(S)O[C@@H](CO)C1([SiH3])[SiH3] | 195 ± 3 | +55 ± 3
CC(=S)C([SiH3])([SiH3])C(O)CO -> CC(=S)C([SiH3])([SiH3])/C=C/O.O | 319 ± 3 | +54 ± 3
CNC[C@@H](O)[C@@H](O)P -> CNCC(O)C=P.O | 209 ± 2 | +47 ± 2
CNC[C@@H](O)[C@@H](O)P -> CNC/C=C(\O)P.O | 299 ± 2 | +26 ± 2
CSC1(Cl)ONN1Cl -> CSC(=O)Cl.N=NCl | 103 ± 3 | -241 ± 2
CSC1(Cl)ONN1Cl -> CSC1(Cl)N=NO1.Cl | 116 ± 2 | -108 ± 2
CSC1(Cl)ONN1Cl -> CS/C(Cl)=N/N=O.Cl | 173 ± 9 | -141 ± 2
CSC1(Cl)ONN1Cl -> CS/C(Cl)=N\Cl.N=O | 188 ± 9 | -21 ± 2
CSC1(Cl)ONN1Cl -> CSN1NOC1(Cl)Cl | 205 ± 9 | -56 ± 2